Lowest calculated barriers found (gas phase, no zero-point energy; reactants and products apart; closed-shell steps only; machine-learned potential, ±0.03 eV)

reaction, barrier, reaction energy (eV)
C=CO.CS/C=C\C(C)=O -> CS/C=C\C(C)(O)CC=O | 0.89 | -0.67
C=CO.CS/C=C\C(C)=O -> C=C(/C=C\SC)OC(C)O | 1.72 | -0.40
C=CO.CS/C=C\C(C)=O -> C=COC(CC(C)=O)SC | 1.95 | -0.45
F/C=C(/F)CCl.ONCCF -> FCCNO[C@H](F)[C@H](F)CCl | 2.34 | -1.25
F/C=C(/F)CCl.ONCCF -> ON(CCF)C(F)(CF)CCl | 2.35 | -1.15
F/C=C(/F)CCl.ONCCF -> ONCCC(F)(CCl)C(F)F | 3.27 | -1.62
NC(=O)/C=C\C(=O)CC(N)=O -> NC1=CC(=O)C=CC(N)(O)O1 | 1.47 | 1.06
NC(=O)/C=C\C(=O)CC(N)=O -> NC1=C[C@H]2O[C@](N)(CC2=O)O1 | 1.53 | 0.87
NC(=O)/C=C\C(=O)CC(N)=O -> NC(=O)CC1=C[C@H]2O[C@@]2(N)O1 | 1.78 | 1.32
NC(=O)/C=C\C(=O)CC(N)=O -> C=C(O)/C=C\C(N)=O.N=C=O | 2.00 | 0.81
NC(=O)/C=C\C(=O)CC(N)=O -> N=C(O)CC(=O)/C=C\C(N)=O | 2.04 | 0.54
NC(=O)/C=C\C(=O)CC(N)=O -> CC(=O)/C=C\C(N)=O.N=C=O | 3.55 | 0.63
NC(=O)/C=C\C(=O)CC(N)=O -> C=CC(=O)CC(N)=O.N=C=O | 3.59 | 0.61